Easiest reactions found, calculated (electronic energies, gas phase; products apart)

Reactant: C=C(O)[C@@H]1N[C@@]1(C)O
Product: C=C(O)C(N)C(C)=O
Barrier: 2.00 ± 0.02 eV
Reaction energy: -0.90 ± 0.02 eV

---

Reactant: N#CC(N)SCO
Product: C=O.N#CC(N)S
Barrier: 2.27 ± 0.02 eV
Reaction energy: 0.88 ± 0.02 eV

Reactant: N#CC(N)SCO
Product: N#CC=N.OCS
Barrier: 2.36 ± 0.09 eV
Reaction energy: 0.91 ± 0.02 eV

Reactant: N#CC(N)SCO
Product: NC1N=C1SCO
Barrier: 2.38 ± 0.02 eV
Reaction energy: 1.18 ± 0.02 eV

Reactant: N#CC(N)SCO
Product: N=C1OCSC1N
Barrier: 2.62 ± 0.02 eV
Reaction energy: -0.24 ± 0.02 eV